Calculated start, saddle point and product (gas phase, electronic energies; from a machine-learned potential, ±0.6 kcal/mol)

CC1=NNN1Cl → C/C(N=N)=N\Cl (ring opening)

Start (Å)
C -1.014 1.017 -0.220
C 0.167 0.143 -0.166
N 1.230 0.030 -0.897
N 1.579 -1.188 -0.191
N 0.514 -0.853 0.780
Cl -0.647 -2.120 1.011
H -1.913 0.422 -0.382
H -0.896 1.715 -1.043
H -1.129 1.567 0.711
H 2.473 -1.051 0.284

Saddle point (Å), 16.3 kcal/mol above the start
C -1.058 0.886 -0.242
C 0.175 0.091 -0.061
N 1.284 0.105 -0.764
N 1.751 -1.119 -0.429
N 0.467 -0.804 0.949
Cl -0.901 -1.710 1.512
H -1.828 0.276 -0.712
H -0.836 1.730 -0.890
H -1.440 1.243 0.711
H 2.749 -1.016 -0.187

Product (Å), -20.4 kcal/mol from the start
C -1.014 0.637 -0.256
C 0.138 -0.137 0.280
N 1.413 0.199 -0.292
N 2.016 -0.785 -0.759
N 0.181 -0.990 1.227
Cl -1.356 -1.276 1.957
H -1.714 -0.045 -0.737
H -0.669 1.374 -0.975
H -1.546 1.131 0.556
H 2.912 -0.426 -1.112

Bond lengths, start to saddle to product (Å; atoms in order): N4–N5 1.48, 1.91, 2.71


CC(=O)C(C)CC[SiH3] → C[C@@H]1CC[SiH2]O[C@@H]1C

Start (Å)
C -2.115 1.089 0.352
C -1.206 -0.045 0.751
O -0.878 -0.223 1.905
C -0.717 -0.954 -0.363
C -0.392 -2.345 0.157
C 0.492 -0.304 -1.068
C 1.664 0.038 -0.124
Si 1.814 1.862 0.258
H -2.159 1.830 1.143
H -3.114 0.683 0.183
H -1.789 1.547 -0.580
H -1.518 -1.020 -1.105
H -0.043 -2.979 -0.657
H 0.377 -2.308 0.925
H -1.271 -2.808 0.602
H 0.823 -1.005 -1.835
H 0.155 0.588 -1.606
H 1.571 -0.508 0.816
H 2.611 -0.280 -0.567
H 0.548 2.391 0.804
H 2.900 2.116 1.226
H 2.107 2.598 -0.991

Saddle point (Å), 37.6 kcal/mol above the start
C -2.002 1.071 0.760
C -0.649 0.439 0.552
O 0.083 0.215 1.595
C -0.532 -0.574 -0.595
C -0.845 -1.950 -0.011
C 0.863 -0.537 -1.242
C 1.989 -0.192 -0.246
Si 1.420 1.394 0.548
H -1.935 1.851 1.512
H -2.661 0.287 1.137
H -2.420 1.465 -0.164
H -1.279 -0.327 -1.353
H -0.851 -2.693 -0.808
H -0.094 -2.226 0.726
H -1.819 -1.972 0.478
H 1.056 -1.494 -1.731
H 0.862 0.222 -2.028
H 2.124 -0.982 0.489
H 2.921 -0.049 -0.794
H -0.032 1.609 -0.102
H 1.682 1.958 1.879
H 1.982 2.447 -0.372

Product (Å), -37.0 kcal/mol from the start
C -2.248 0.860 0.677
C -0.845 0.822 0.114
O 0.059 1.009 1.208
C -0.522 -0.461 -0.663
C -0.653 -1.713 0.199
C 0.860 -0.373 -1.327
C 2.028 -0.271 -0.328
Si 1.666 1.102 0.878
H -2.435 1.827 1.136
H -2.374 0.092 1.437
H -2.981 0.697 -0.114
H -1.261 -0.518 -1.468
H -0.319 -2.590 -0.356
H -0.050 -1.634 1.102
H -1.683 -1.885 0.504
H 0.996 -1.246 -1.970
H 0.873 0.502 -1.984
H 2.144 -1.212 0.213
H 2.964 -0.096 -0.860
H -0.724 1.663 -0.581
H 2.385 0.981 2.158
H 1.982 2.408 0.253

Changing bonds at start, saddle and product (Å; atoms numbered as listed): Si8–H20 1.48, 1.61, 2.86; C2–H20 3.00, 1.48, 1.10; O3–Si8 3.78, 2.07, 1.64


C=C[C@H](F)[C@H](CC)C(F)=C=S → C=C[C@]1(F)[C@H](CC)[C@@]1(F)C=S

Start (Å)
C 2.086 -0.353 2.002
C 1.761 -0.332 0.711
C 1.101 0.828 0.036
F 0.908 1.856 0.948
C -0.272 0.501 -0.562
C -1.202 -0.161 0.467
C -2.678 0.123 0.223
C -0.125 -0.317 -1.807
F -1.286 -0.737 -2.361
C 0.997 -0.641 -2.423
S 2.345 -1.013 -3.109
H 2.561 -1.220 2.435
H 1.890 0.494 2.642
H 1.969 -1.186 0.078
H 1.753 1.226 -0.746
H -0.705 1.464 -0.853
H -0.921 0.221 1.449
H -1.014 -1.235 0.486
H -3.288 -0.338 0.997
H -2.867 1.196 0.245
H -3.008 -0.258 -0.740

Saddle point (Å), 34.8 kcal/mol above the start
C 2.503 -0.101 1.986
C 1.577 -0.344 1.044
C 0.935 0.691 0.278
F 1.234 1.944 0.649
C -0.411 0.536 -0.371
C -1.396 -0.296 0.470
C -2.834 -0.168 -0.012
C -0.049 -0.067 -1.694
F -1.023 -0.564 -2.467
C 1.244 -0.032 -2.055
S 2.302 -0.507 -3.214
H 2.970 -0.916 2.518
H 2.799 0.907 2.234
H 1.297 -1.354 0.781
H 1.712 0.537 -1.109
H -0.833 1.538 -0.499
H -1.330 0.046 1.505
H -1.085 -1.341 0.458
H -3.501 -0.733 0.637
H -3.154 0.874 0.008
H -2.950 -0.538 -1.026

Product (Å), -3.5 kcal/mol from the start
C 2.338 -0.720 2.200
C 1.374 -0.807 1.285
C 1.022 0.308 0.394
F 1.827 1.404 0.545
C -0.380 0.620 -0.018
C -1.574 -0.178 0.434
C -2.746 0.004 -0.521
C 0.584 0.028 -1.038
F 0.390 -1.280 -1.335
C 1.088 0.857 -2.130
S 1.355 0.346 -3.639
H 2.567 -1.562 2.835
H 2.913 0.185 2.326
H 0.811 -1.719 1.154
H 1.277 1.888 -1.844
H -0.552 1.681 -0.165
H -1.846 0.141 1.441
H -1.312 -1.234 0.495
H -3.611 -0.569 -0.192
H -3.039 1.052 -0.582
H -2.479 -0.330 -1.524

Changing bonds at start, saddle and product (Å; atoms numbered as listed): C3–H15 1.09, 1.60, 2.75; C3–C8 2.49, 2.33, 1.52; C10–H15 2.62, 1.20, 1.09